[1,3] hydrogen shift, calculated (electronic energies, gas phase; closed-shell steps only; machine-learned potential, ±0.6 kcal/mol)

reaction energy in kcal/mol
C[BH2-]C(Cl)C=[N+](C)C>>CBC(Cl)CN(C)C  -20
C=CC/C(CC1CO1)=N/O>>C=C/C=C(\CC1CO1)NO  9
C[C@H](C=N)[C@](C)(F)Br>>C/C(=C/N)C(C)(F)Br  0
O/N=C(\CCl)CC(F)F>>ON/C(=C\C(F)F)CCl  15
C/C(Cl)=N\O>>CC(Cl)N=O  16
C/C(=N\O)OC(F)(F)F>>CC(N=O)OC(F)(F)F  17